Computed activation energies (electronic energies, gas phase; relative to separate molecules)

Reactant: C#N.NC=C=O
Product: N=CC(=O)C=N
Barrier: 30 ± 1 kcal/mol

Reactant: C#N.NC=C=O
Product: C=NC(=O)C=N
Barrier: 39 ± 1 kcal/mol

Reactant: C#N.NC=C=O
Product: N=CC1NC1=O
Barrier: 41 ± 1 kcal/mol

Reactant: C#N.NC=C=O
Product: N=COC#CN
Barrier: 44 ± 1 kcal/mol

Reactant: C#N.NC=C=O
Product: [C-]#[N+]/C(O)=C/N
Barrier: 63 ± 1 kcal/mol

Reactant: CC1=C=N[C@H](C)C[C@H]1O
Product: C[C@@H]1C[C@@H](O)[C@@]1(C)C#N
Barrier: 27 ± 2 kcal/mol

Reactant: CC1=C=N[C@H](C)C[C@H]1O
Product: CC#CNC(C)CC=O
Barrier: 31 ± 1 kcal/mol

Reactant: CC1=C=N[C@H](C)C[C@H]1O
Product: CC=C=NC(C)CC=O
Barrier: 50 ± 1 kcal/mol

Reactant: CC1=C=N[C@H](C)C[C@H]1O
Product: CC1=C=NC(C)C=C1.O
Barrier: 67 ± 1 kcal/mol

Reactant: CC1=C=N[C@H](C)C[C@H]1O
Product: C[C@@H]1C[C@H]2O[C@@]2(C)C=N1
Barrier: 68 ± 1 kcal/mol

Reactant: C#N.CN(C)/C=C\S
Product: CN(C)C(C=N)C=S
Barrier: 28 ± 1 kcal/mol

Reactant: C=CN(C)C.CN(C)/C=C\CCl
Product: CN(C)[C@H]1C[N+](C)(C)[CH-][C@@H]1CCl
Barrier: 44 ± 1 kcal/mol

Reactant: C=CN(C)C.CN(C)/C=C\CCl
Product: C[C@H]([C@@H](Cl)/C=C\N(C)C)N(C)C
Barrier: 65 ± 1 kcal/mol

Reactant: C=CN(C)C.CN(C)/C=C\CCl
Product: CN(C)[C@H]1C[C@H](Cl)[C@H](N(C)C)C1
Barrier: 68 ± 2 kcal/mol